Loss of hydrogen fluoride, calculated reaction energy (electronic energies, gas phase; products apart; closed-shell steps only; ±0.02 eV)

(reaction energy; eV)
C=C(Cl)C(C)(F)C#N>>C=C(Cl)C(=C)C#N.F  0.26
N/C(F)=C(O)/C=C\P>>F.N=C=C(O)/C=C\P  1.25
C[C@H]1[C@@H](F)N[C@@]1(C)F>>CC1=N[C@H](F)[C@@H]1C.F  0.75
N=C1CCC(CF)C1>>C=C1CCC(=N)C1.F  0.53
CC(N)N(C)/C=C/F>>C#CN(C)C(C)N.F  1.02
C=N/C(C)=C\C(C)(N)F>>C=N/C(C)=C\C(C)=N.F  0.56